Calculated reactions and barriers (electronic energies, gas phase; reactants and products apart; closed-shell steps only; from a machine-learned potential)

reactant: N[C@@]12C[NH:1][C@@H]1N2.OPC[C:3]#[CH:2]
product: N[C@@]12C[N:1]([C:3](CPO)=[CH2:2])[C@@H]1N2
bonds: broken N1-H4; formed N1-C3, H4-C2
barrier: 328 ± 9 kJ/mol
reaction energy: -161 ± 3 kJ/mol

reactant: C[C@:1]12[C@H:2](S[S:3][CH2:4]1)[BH:6]C[P:5]2OCN
product: C/[C:1]1=[CH:2]/S[S:3][BH:6]C[P:5](OCN)[CH2:4]1
bonds: broken C1-P5, C2-B6, S3-C4; formed S3-B6, C4-P5
barrier: 222 ± 4 kJ/mol
reaction energy: -12 ± 4 kJ/mol

reactant: CC1=C(CN)[NH:1][CH:2]1N
product: C/C(C(CN)=[NH:1])=[CH:2]\N
bonds: broken N1-C2
barrier: 73 ± 2 kJ/mol
reaction energy: -86 ± 2 kJ/mol

reactant: C[C:1]1=[C:2](C[NH2:3])NC1N
product: C[C@@H:1]1[C@@H](N)N[C@:2]12C[NH:3]2
bonds: broken N3-H4; formed C1-H4, C2-N3
barrier: 292 ± 2 kJ/mol
reaction energy: +39 ± 2 kJ/mol

reactant: C#C/C([NH2:1])=[CH:2]/[OH:3]
product: C#CC(=[NH:1])[CH2:2][OH:3]
bonds: broken N1-H4, O3-H5; formed C2-H5, O3-H4
barrier: 261 ± 2 kJ/mol
reaction energy: +6 ± 2 kJ/mol

reactant: N/C(C#[CH:1])=C\[OH:2]
product: NC(=C=[CH2:1])C=[O:2]
bonds: broken O2-H3; formed C1-H3
barrier: 318 ± 2 kJ/mol
reaction energy: -38 ± 2 kJ/mol

reactant: O/[CH:4]=C(\[NH2:1])[C:2]#[CH:3]
product: O[CH:4]1C(=[NH:1])[C:2]1=[CH2:3]
bonds: broken N1-H5; formed C2-C4, C3-H5
barrier: 345 ± 9 kJ/mol
reaction energy: +99 ± 2 kJ/mol

reactant: O/[CH:4]=C(\[NH2:1])[C:2]#[CH:3]
product: O[CH:4]1C(=[NH:1])[CH:2]=[CH:3]1
bonds: broken N1-H5; formed C2-H5, C3-C4
barrier: 385 ± 9 kJ/mol
reaction energy: -15 ± 2 kJ/mol

reactant: ClCCC(=[CH2:1])[O:2][CH2:3][CH3:4]
product: ClCCC([CH3:1])=[O:2].[CH2:3]=[CH2:4]
bonds: broken O2-C3, C4-H5; formed C1-H5
barrier: 208 ± 2 kJ/mol
reaction energy: +33 ± 2 kJ/mol

reactant: C=C(OCC)[CH2:1][CH2:2][Cl:3]
product: C=C(OCC)[CH:1]=[CH2:2].[ClH:3]
bonds: broken C1-H4, C2-Cl3; formed Cl3-H4
barrier: 260 ± 2 kJ/mol
reaction energy: +70 ± 2 kJ/mol

reactant: C[CH2:3][O:2]C(CCCl)=[CH2:1]
product: C[CH2:3][CH2:1]C(CCCl)=[O:2]
bonds: broken O2-C3; formed C1-C3
barrier: 314 ± 2 kJ/mol
reaction energy: -75 ± 2 kJ/mol

reactant: CC[O:3][C:2](CCCl)=[CH2:1]
product: CC[OH:3].ClCC[C:2]#[CH:1]
bonds: broken C1-H4, C2-O3; formed O3-H4
barrier: 344 ± 2 kJ/mol
reaction energy: +149 ± 2 kJ/mol

reactant: C=[C:1](CCCl)[O:2][CH2:3]C
product: C=[CH:1]CCCl.C[CH:3]=[O:2]
bonds: broken C1-O2, C3-H4; formed C1-H4
barrier: 432 ± 2 kJ/mol
reaction energy: +51 ± 2 kJ/mol

reactant: C[B:1]1N([PH2:3])[CH:2]1C[SiH3]
product: C[BH-:1]1/[N+](=[CH:2]/C[SiH3])[PH:3]1
bonds: broken B1-C2, P3-H4; formed B1-P3, B1-H4
barrier: 99 ± 2 kJ/mol
reaction energy: +2 ± 2 kJ/mol

reactant: CB1[CH:1]([CH2:2][SiH3:3])[N:4]1P
product: CB([CH:1]=[CH2:2])[N:4](P)[SiH3:3]
bonds: broken C1-N4, C2-Si3; formed Si3-N4
barrier: 115 ± 2 kJ/mol
reaction energy: -153 ± 2 kJ/mol

reactant: CB1[CH:1](C[SiH3])[N:2]1[PH2:3]
product: CB([CH2:1]C[SiH3])[N:2]=[PH:3]
bonds: broken C1-N2, P3-H4; formed C1-H4
barrier: 192 ± 2 kJ/mol
reaction energy: -81 ± 2 kJ/mol

reactant: C[B:1]1N(P)[CH:2]1C[SiH3]
product: C[BH-:1]1[N+](P)=[C:2]1C[SiH3]
bonds: broken C2-H3; formed B1-H3
barrier: 211 ± 2 kJ/mol
reaction energy: +64 ± 2 kJ/mol

reactant: N/[CH:1]=C/[CH:2](F)[F:3]
product: N[CH:1](/C=[CH:2]/F)[F:3]
bonds: broken C2-F3; formed C1-F3
barrier: 211 ± 2 kJ/mol
reaction energy: +24 ± 2 kJ/mol

reactant: F[CH:1](/C=C/[NH2:3])[F:2]
product: F/[CH:1]=C/C=[NH:3].[FH:2]
bonds: broken C1-F2, N3-H4; formed F2-H4
barrier: 253 ± 2 kJ/mol
reaction energy: +76 ± 2 kJ/mol

reactant: FC(F)/[CH:1]=C/[NH2:2]
product: FC(F)[CH2:1]C=[NH:2]
bonds: broken N2-H3; formed C1-H3
barrier: 270 ± 2 kJ/mol
reaction energy: -1 ± 2 kJ/mol

reactant: FC(F)/[CH:1]=C/[NH2:2]
product: FC(F)/[C-:1]=C/[NH3+:2]
bonds: broken C1-H3; formed N2-H3
barrier: 304 ± 2 kJ/mol
reaction energy: +272 ± 2 kJ/mol

reactant: F[CH:2](F)/C=C/[NH2:1]
product: F[C:2](F)=CC=[NH:1].[H:3][H:4]
bonds: broken N1-H3, C2-H4; formed H3-H4
barrier: 410 ± 2 kJ/mol
reaction energy: +165 ± 2 kJ/mol

reactant: CCC1=C[C@H:1](ON)[C@@H:2]([Cl:3])CN1
product: CCC1=C[C:1](ON)=[CH:2]CN1.[ClH:3]
bonds: broken C1-H4, C2-Cl3; formed Cl3-H4
barrier: 250 ± 3 kJ/mol
reaction energy: +66 ± 3 kJ/mol

reactant: C[CH2:1]C1=C[C@H](ON)[C@@H](Cl)C[NH:2]1
product: C/[CH:1]=C1/[CH-][C@H](ON)[C@@H](Cl)C[NH2+:2]1
bonds: broken C1-H3; formed N2-H3
barrier: 355 ± 3 kJ/mol
reaction energy: +244 ± 3 kJ/mol

reactant: CCC1=[CH:1][C@H:2]([O:3]N)[C@@H](Cl)CN1
product: CCC1=[C:1]=[CH:2]C(Cl)CN1.N[OH:3]
bonds: broken C1-H4, C2-O3; formed O3-H4
barrier: 362 ± 3 kJ/mol
reaction energy: +241 ± 3 kJ/mol

reactant: C=[C:1]1[O:2][C:3](C)(F)[O:4]1
product: C=[C:1]=[O:2].C[C:3](F)=[O:4]
bonds: broken C1-O4, O2-C3
barrier: 162 ± 2 kJ/mol
reaction energy: -29 ± 2 kJ/mol

reactant: CC(F)(NO)[SH:3].Cl/[CH:2]=C/C=[CH2:1]
product: C[C@@](F)(NO)[S:3][C@H:2](Cl)/C=C\[CH3:1]
bonds: broken S3-H4; formed C1-H4, C2-S3
barrier: 138 ± 3 kJ/mol
reaction energy: -69 ± 3 kJ/mol

reactant: CC(F)(S)N[OH:3].Cl/C=C/[CH:2]=[CH2:1]
product: C[C@](F)(S)N[O:3][C@H:2](/C=C/Cl)[CH3:1]
bonds: broken O3-H4; formed C1-H4, C2-O3
barrier: 210 ± 3 kJ/mol
reaction energy: -62 ± 3 kJ/mol

reactant: NCC1=C=[N:1][N:2](P)[CH2:3][S:4]1
product: NCC(C#[N:1])=[S:4].P[N:2]=[CH2:3]
bonds: broken N1-N2, C3-S4
barrier: 35 ± 3 kJ/mol
reaction energy: -107 ± 3 kJ/mol

reactant: NC[C:1]1=C=N[N:2](P)[CH2:3][S:4]1
product: NC[C:1]#C/N=[N:2]/P.[CH2:3]=[S:4]
bonds: broken C1-S4, N2-C3
barrier: 185 ± 3 kJ/mol
reaction energy: +155 ± 3 kJ/mol

reactant: C/C=C/C[CH2:4][O:3][N:2](C)C#[CH:1]
product: C/C=C/C[CH:4]=[O:3].C[N:2]=C=[CH2:1]
bonds: broken N2-O3, C4-H5; formed C1-H5
barrier: 107 ± 3 kJ/mol
reaction energy: -182 ± 3 kJ/mol